Computed reactions, easiest found (gas phase, electronic energies; products apart)

CNC(C)(S)CN

| product | reaction energy (eV) | barrier (eV) | kind |
|---|---|---|---|
| C[NH2+]C(C)([S-])CN | 0.54 ± 0.02 | 1.27 ± 0.02 | [1,3] hydrogen shift |
| CNC(C)=S.[CH2-][NH3+] | 2.97 ± 0.02 | 2.48 ± 0.02 |  |
| CNC(CN)CS | 0.14 ± 0.02 | 3.16 ± 0.02 |  |
| C=C(S)CN.CN | 0.89 ± 0.02 | 3.19 ± 0.02 | loss of methylamine |

* * *

C/C=C(/C)C(N)OC

| product | reaction energy (eV) | barrier (eV) | kind |
|---|---|---|---|
| C=O.CC/C(C)=C/N | 0.51 ± 0.02 | 1.88 ± 0.02 | loss of formaldehyde |
| C=C/C(C)=C/N.CO | 0.60 ± 0.02 | 2.37 ± 0.02 | loss of methanol |
| C=C/C(C)=C/OC.N | 0.63 ± 0.02 | 2.55 ± 0.03 | loss of ammonia |
| C/C=C/C.COC=N | 0.46 ± 0.02 | 4.23 ± 0.02 |  |

* * *

CC1=NCCN1C#CN

| product | reaction energy (eV) | barrier (eV) | kind |
|---|---|---|---|
| NC1[C]N2CCN=C2C1 | 0.06 ± 0.03 | 2.23 ± 0.03 |  |
| C=C=NCCN=C=CN | 1.04 ± 0.03 | 2.69 ± 0.03 |  |
| CC1=[N+](/[C-]=C/N)CC=N1 | 1.02 ± 0.03 | 2.91 ± 0.03 | [1,5] hydrogen shift |
| CC1=NCCN1[C]C=N | 0.43 ± 0.03 | 3.10 ± 0.03 | [1,2] hydrogen shift |
| C=C1NCCN1C#CN | 0.54 ± 0.03 | 3.15 ± 0.03 | [1,3] hydrogen shift |
| C/C=N\C(C)=N\C#CN | 0.52 ± 0.03 | 3.35 ± 0.09 |  |